Easiest reactions found, calculated (gas phase, electronic energies; products apart; closed-shell steps only; machine-learned potential, ±0.5 kcal/mol)

Start: OCc1cccc2ccccc12
→ C=O.c1ccc2ccccc2c1: energy change +19.6 kcal/mol   barrier 89.4 kcal/mol
→ C1=CC2=CC=C[C@@H]3OCC(=C1)[C@@H]23: energy change +51.4 kcal/mol   barrier 98.5 kcal/mol